Calculated barriers (gas phase, electronic energies; closed-shell steps only; from a machine-learned potential, ±2 kcal/mol)

C=C/C=C(/F)C1(Cl)CC1

| product | barrier (kcal/mol) |
|---|---|
| C=CC/C(F)=C(/Cl)C=C | 57.9 |